Easiest reactions found, calculated (gas phase, no zero-point energy; products apart; machine-learned potential, ±0.7 kcal/mol)

From C#CC(Br)(CPC)N=C=C

| product | barrier (kcal/mol) | reaction energy (kcal/mol) |
|---|---|---|
| CPCC(Br)=C=CCC#N | 20 | -36 |
| C#C/C(Br)=C/PC.CC#N | 36 | -13 |
| C#C/C(Br)=N\C=C.C=PC | 41 | 14 |
| Br.C#C/N=C(\C#C)CPC | 45 | 21 |